Calculated barriers (gas phase, no zero-point energy; closed-shell steps only; ±0.6 kcal/mol)

reaction, barrier (kcal/mol)
C=C(F)C(=N)C(C)C -> CC(C)C1=C(F)CN1 | 58.8
C=C(F)C(=N)C(C)C -> C=C(F)C(N)=C(C)C | 70.2
C=C(F)C(=N)C(C)C -> C#CC(=N)C(C)C.F | 75.7
C=C(F)C(=N)C(C)C -> C=C(F)C#N.CCC | 105.2